Loss of hydrogen: 12 computed examples (gas phase, no zero-point energy; products apart; closed-shell steps only; ±0.5 kcal/mol)

(barrier, reaction energy; kcal/mol)
CO[SiH](C)SC → CO[Si]1(C)CS1.[H][H]: 75.9, 30.1
[BH3-][NH2+]CC#N → BNCC#N.[H][H]: 39.9, 0.3
C[BH2-]C(C)C=[N+](C)C → CB/C(C)=C\N(C)C.[H][H]: 37.9, 10.2
CC(C)(C)CC(S)CN → CC(C)(C)CC(S)C=N.[H][H]: 61.4, 29.2
CC(C)(C)CC(S)CN → CC(C)(C)CC(=S)CN.[H][H]: 82.2, 30.2
CC1OCN=C1CF → Cc1ocnc1CF.[H][H]: 54.6, 14.0
N/C(O)=C/CCBr → NC(=O)/C=C\CBr.[H][H]: 63.2, 14.8
CC(BO)(CS)CNS → CC1(CS)CNSB1O.[H][H]: 33.9, -4.6
C/C(C=O)=C/N → CC(=C=O)C=N.[H][H]: 64.5, 39.4
FC1C=NCO1 → Fc1cnco1.[H][H]: 64.6, 25.2
NCC(=S)CO → NCC(=S)C=O.[H][H]: 95.9, 26.1
C=CB1CCCC1 → C=CB1C=CCC1.[H][H]: 93.9, 28.4